Calculated reaction path (electronic energies, gas phase; from a machine-learned potential, ±2 kJ/mol)

C=NOC(=O)CC(F)F → C#N.O=C(O)CC(F)F (loss of hydrogen cyanide)

14
reactant, positions in Å
C 0.832 0.216 -1.396
C 0.824 0.686 0.042
O 1.758 1.170 0.604
O -0.413 0.489 0.577
N -0.498 0.932 1.921
C -1.624 0.575 2.389
C 0.481 -1.243 -1.576
F 1.146 -2.000 -0.666
F -0.845 -1.464 -1.390
H 1.838 0.379 -1.771
H 0.132 0.808 -1.982
H -1.817 0.865 3.410
H -2.353 0.014 1.814
H 0.741 -1.606 -2.569

14
transition state, 144 kJ/mol above the reactant
C 0.782 0.052 -1.334
C 0.426 0.585 0.036
O 0.936 0.039 1.055
O -0.375 1.564 0.082
N -1.482 1.600 1.625
C -1.004 0.815 2.427
C 0.182 -1.310 -1.599
F 0.778 -2.262 -0.842
F -1.138 -1.309 -1.276
H 1.864 -0.030 -1.416
H 0.411 0.749 -2.083
H -1.497 0.638 3.377
H 0.050 0.298 1.997
H 0.270 -1.607 -2.643

14
product, -162 kJ/mol relative to the reactant
C 0.926 0.068 -1.606
C 0.221 0.594 -0.376
O 0.623 -0.030 0.733
O -0.599 1.475 -0.401
N -0.853 0.721 3.126
C -1.553 0.960 4.006
C 0.358 -1.245 -2.093
F 0.577 -2.236 -1.195
F -0.985 -1.146 -2.258
H 1.982 -0.083 -1.395
H 0.809 0.802 -2.398
H -2.201 1.179 4.824
H 0.107 0.315 1.484
H 0.791 -1.553 -3.043

Changing bonds at start, saddle and product (Å; atoms numbered as listed): O4–N5 1.42, 1.90, 3.62; C6–H13 1.08, 1.25, 3.09; O3–H13 4.44, 1.32, 0.97


CC[C@@H](CO)[C@H](C)S → CC=S.CCCCO

22
reactant, positions in Å
C -1.110 0.741 -2.145
C -0.130 -0.065 -1.299
C -0.231 0.217 0.200
C -1.524 -0.337 0.768
O -1.625 0.076 2.127
C 0.979 -0.282 1.003
C 2.255 0.489 0.700
S 1.251 -2.081 0.876
H -0.974 1.812 -1.985
H -2.146 0.499 -1.913
H -0.959 0.540 -3.205
H -0.283 -1.132 -1.474
H 0.882 0.161 -1.636
H -0.258 1.304 0.344
H -1.511 -1.428 0.694
H -2.374 0.043 0.196
H -2.412 -0.317 2.505
H 0.735 -0.154 2.058
H 2.597 0.313 -0.321
H 2.083 1.561 0.818
H 3.052 0.187 1.374
H 1.739 -2.083 -0.370

22
transition state, 320 kJ/mol above the reactant
C -1.043 0.743 -2.285
C -0.037 -0.016 -1.424
C -0.303 0.151 0.060
C -1.538 -0.526 0.587
O -1.776 -0.049 1.902
C 1.180 -0.403 1.233
C 2.292 0.533 0.861
S 1.552 -2.175 1.114
H -1.063 1.800 -2.022
H -2.050 0.348 -2.172
H -0.773 0.662 -3.336
H -0.046 -1.079 -1.680
H 0.969 0.346 -1.639
H -0.223 1.178 0.398
H -1.374 -1.611 0.581
H -2.386 -0.301 -0.065
H -2.281 -0.707 2.379
H 0.611 -0.147 2.118
H 2.717 0.260 -0.102
H 1.975 1.577 0.851
H 3.075 0.410 1.608
H 0.560 -0.928 0.342

22
product, 80 kJ/mol relative to the reactant
C -1.641 0.163 -2.754
C -0.309 -0.084 -2.056
C -0.202 0.573 -0.684
C -1.187 0.011 0.317
O -0.920 0.616 1.583
C 1.639 -1.067 2.206
C 2.373 0.224 2.105
S 1.691 -2.272 1.132
H -1.845 1.233 -2.827
H -2.470 -0.297 -2.218
H -1.636 -0.246 -3.763
H -0.140 -1.159 -1.952
H 0.501 0.292 -2.683
H -0.362 1.650 -0.769
H -1.065 -1.075 0.384
H -2.214 0.225 0.011
H -1.623 0.368 2.185
H 1.015 -1.176 3.091
H 2.992 0.258 1.214
H 1.644 1.037 2.085
H 2.994 0.366 2.991
H 0.803 0.423 -0.288

Changing bonds at start, saddle and product (Å; atoms numbered as listed): C3–C6 1.54, 1.97, 3.80; S8–H22 1.34, 1.77, 3.17; C3–H22 3.08, 1.41, 1.09